Lowest calculated barriers found (electronic energies, gas phase; reactants and products apart; closed-shell steps only; from a machine-learned potential)

Reactant: CC[SiH2]C(=N)OC
Product: CC[SiH2]OC.[C-]#[NH+]
Barrier: 174 ± 2 kJ/mol
Reaction energy: +24 ± 2 kJ/mol

Reactant: CC[SiH2]C(=N)OC
Product: CC[SiH2]C(=O)NC
Barrier: 228 ± 2 kJ/mol
Reaction energy: -63 ± 2 kJ/mol

Reactant: CC[SiH2]C(=N)OC
Product: CC[SiH2]C#N.CO
Barrier: 245 ± 2 kJ/mol
Reaction energy: +10 ± 2 kJ/mol

Reactant: CC[SiH2]C(=N)OC
Product: C=O.CC[SiH2]C#N.[H][H]
Barrier: 266 ± 2 kJ/mol
Reaction energy: +132 ± 2 kJ/mol

Reactant: CC[SiH2]C(=N)OC
Product: CC[SiH]=C=N.CO
Barrier: 328 ± 2 kJ/mol
Reaction energy: +219 ± 2 kJ/mol

Reactant: CC1(Br)N=C1N.NN1CCCS1
Product: CC(Br)/N=C(/N)NN1CCCS1
Barrier: 245 ± 4 kJ/mol
Reaction energy: -208 ± 4 kJ/mol

Reactant: CCC(Cl)CN(C)CN
Product: CC/C=C/N(C)CN.Cl
Barrier: 234 ± 3 kJ/mol
Reaction energy: +68 ± 3 kJ/mol

Reactant: CCC(Cl)CN(C)CN
Product: C/C=C/CN(C)CN.Cl
Barrier: 237 ± 3 kJ/mol
Reaction energy: +78 ± 3 kJ/mol

Reactant: CCC(Cl)CN(C)CN
Product: C=N.CCC(Cl)CNC
Barrier: 240 ± 3 kJ/mol
Reaction energy: +80 ± 3 kJ/mol

Reactant: COC(O)OC
Product: CO.COC=O
Barrier: 176 ± 1 kJ/mol
Reaction energy: +6 ± 1 kJ/mol

Reactant: COC(O)OC
Product: COC.O=CO
Barrier: 302 ± 1 kJ/mol
Reaction energy: +4 ± 1 kJ/mol

Reactant: COC(O)OC
Product: COC(=O)OC.[H][H]
Barrier: 309 ± 1 kJ/mol
Reaction energy: +13 ± 1 kJ/mol

Reactant: COC(O)OC
Product: C.C=O.O=CO
Barrier: 375 ± 1 kJ/mol
Reaction energy: +20 ± 1 kJ/mol